Computed reactions, easiest found (gas phase, no zero-point energy; relative to separate molecules; ±0.03 eV)

Reactions of F.c1ccc(CC2CS2)cc1

| product | barrier (eV) | reaction energy (eV) |
|---|---|---|
| FC(CS)Cc1ccccc1 | 2.01 | -0.53 |
| F[C@]1(C[C@H]2CS2)C=CC=CC1 | 2.52 | 0.85 |
| F[C@]1(C[C@@H]2CS2)C=CC=CC1 | 2.55 | 0.84 |
| F[C@H]1CC=CC=C1C[C@H]1CS1 | 2.61 | 0.88 |
| F[C@H]1C=CC=C(C[C@H]2CS2)C1 | 2.67 | 0.87 |
| F[C@H]1C=CC=C(C[C@@H]2CS2)C1 | 2.67 | 0.87 |
| F[C@H]1C=C(C[C@@H]2CS2)C=CC1 | 2.67 | 0.89 |
| F[C@H]1C=C(C[C@H]2CS2)C=CC1 | 2.69 | 0.88 |
| F[C@H]1C=CC(C[C@H]2CS2)=CC1 | 2.71 | 0.90 |
| F[C@H]1C=CC(C[C@@H]2CS2)=CC1 | 2.74 | 0.90 |
| F[C@H]1C=CC=C[C@@H]1C[C@@H]1CS1 | 2.79 | 0.97 |